Calculated relative energies of isomers, kcal/mol (gas phase, electronic energies; best shapes found; ±0.6 kcal/mol)

C=C=C1C([SiH3])=COC1C < C=CC1(C=C)[SiH2]C1C=O < C#C/C(=C\C)C([SiH3])C=O < C=C=C(C=C)C([SiH3])C=O < C=C1O[C@@H]2CC=C1[C@@H]2[SiH3]
0.0, 9.5, 9.7, 10.7, 45.6